Computed reactions, easiest found (electronic energies, gas phase; reactants and products apart; closed-shell steps only)

{"reactant": "CC1(C)CCCCC1(O)Br", "reactions_kcal_mol": [{"product": "Br.CC1(C)CCCCC1=O", "barrier": 28.9, "reaction_energy": 10.4, "error": 0.8, "type": "loss of hydrogen bromide"}, {"product": "CC1(C)CCCC=C1Br.O", "barrier": 83.7, "reaction_energy": 16.2, "error": 0.7, "type": "loss of water"}, {"product": "CCCCC(C)(C)C(=O)Br", "barrier": 86.6, "reaction_energy": 5.5, "error": 0.7}]}

{"reactant": "C=C1[C@@H](Cl)[C@]1(S)CC", "reactions_kcal_mol": [{"product": "CCC(=S)/C(C)=C/Cl", "barrier": 32.9, "reaction_energy": -27.6, "error": 2.1}, {"product": "C=C=CC(=S)CC.Cl", "barrier": 40.6, "reaction_energy": 1.5, "error": 0.6, "type": "loss of hydrogen chloride"}, {"product": "C=C(CCl)/C(S)=C/C", "barrier": 44.1, "reaction_energy": -21.9, "error": 2.1}, {"product": "C=C1C(=S)C1Cl.CC", "barrier": 87.9, "reaction_energy": 29.2, "error": 0.6, "type": "loss of ethane"}]}

{"reactant": "NCC1(N)CON=C(F)N1", "reactions_kcal_mol": [{"product": "NCC1([NH3+])CON=C(F)[N-]1", "barrier": 43.4, "reaction_energy": 26.2, "error": 0.7, "type": "[1,3] hydrogen shift"}, {"product": "F.NCC1(N)CON=C=N1", "barrier": 79.3, "reaction_energy": 53.8, "error": 0.7, "type": "loss of hydrogen fluoride"}]}

{"reactant": "CC1(Br)C=CO1.CC1=C(S)PC1", "reactions_kcal_mol": [{"product": "C[C@@]1(Br)C[C@@H]([C@]2(C)CPC2=S)O1", "barrier": 14.9, "reaction_energy": -39.5, "error": 0.9, "type": "addition"}, {"product": "C[C@@]1(Br)OC[C@H]1[C@]1(C)CPC1=S", "barrier": 27.3, "reaction_energy": -34.0, "error": 0.8, "type": "addition"}, {"product": "C[C@]1(Br)OC[C@@H]1[C@]1(C)CPC1=S", "barrier": 28.3, "reaction_energy": -33.7, "error": 0.9, "type": "addition"}, {"product": "C=C1CP[C@@]1(S)[C@H]1C[C@](C)(Br)O1", "barrier": 32.7, "reaction_energy": -33.4, "error": 0.9, "type": "addition"}]}

{"reactant": "CC(C)=NC1(C)CC1", "reactions_kcal_mol": [{"product": "C=C(C)/N=C(/C)CC", "barrier": 53.1, "reaction_energy": -10.0, "error": 0.6}, {"product": "C=C(C)/N=C(\\C)CC", "barrier": 55.9, "reaction_energy": -10.6, "error": 0.6}, {"product": "C=C(C)NC1(C)CC1", "barrier": 63.2, "reaction_energy": 1.6, "error": 0.6, "type": "[1,3] hydrogen shift"}]}

{"reactant": "BC1=CC(N)C(=O)C(=N)P1", "reactions_kcal_mol": [{"product": "BC1=C[C@@H](N)C(=O)[C@@H]2NP12", "barrier": 56.6, "reaction_energy": -4.5, "error": 2.2}, {"product": "BC1=CC(N)C(=O)C(N)=P1", "barrier": 81.8, "reaction_energy": -10.7, "error": 2.1, "type": "[1,3] hydrogen shift"}]}